Computed reactant, transition state and product (gas phase, no zero-point energy; machine-learned potential, ±0.04 eV)

Nc1ccc(N(O)C(=O)O)cc1 → NC1=CC/C(=N/O)C=C1.O=C=O (loss of carbon dioxide)

20
reactant, positions in Å
O 2.952 0.608 -0.221
C 2.447 0.771 -1.449
O 3.138 0.782 -2.438
N 1.085 0.989 -1.516
C 0.181 0.415 -0.579
C -0.404 -0.831 -0.810
C -1.261 -1.373 0.130
C -1.538 -0.695 1.325
N -2.441 -1.225 2.239
C -0.952 0.551 1.544
C -0.113 1.110 0.586
O 0.611 0.902 -2.842
H 2.235 0.563 0.425
H -0.193 -1.354 -1.730
H -1.723 -2.334 -0.056
H -2.548 -2.224 2.205
H -2.342 -0.887 3.181
H -1.174 1.098 2.449
H 0.308 2.096 0.734
H 1.448 0.858 -3.340

20
transition state, 1.50 eV above the reactant
O 2.661 1.247 -0.012
C 2.487 1.032 -1.235
O 3.258 0.952 -2.176
N 1.067 0.778 -1.635
C 0.147 0.375 -0.750
C -0.775 -0.664 -1.031
C -1.526 -1.168 -0.008
C -1.434 -0.697 1.338
N -2.281 -1.271 2.294
C -0.616 0.362 1.599
C 0.209 0.953 0.569
O 0.989 0.191 -2.891
H 1.471 0.938 0.631
H -0.844 -1.061 -2.030
H -2.218 -1.975 -0.218
H -2.436 -2.257 2.158
H -2.001 -1.087 3.243
H -0.589 0.800 2.588
H 0.232 2.041 0.587
H 1.917 0.332 -3.184

20
product, 0.23 eV relative to the reactant
O 3.793 1.755 -0.154
C 3.800 1.446 -1.268
O 3.864 1.154 -2.392
N 1.218 0.456 -1.382
C 0.173 0.229 -0.670
C -0.939 -0.624 -1.064
C -1.809 -1.047 -0.131
C -1.664 -0.700 1.283
N -2.589 -1.301 2.150
C -0.745 0.202 1.664
C 0.098 0.930 0.659
O 1.162 -0.184 -2.628
H 1.108 1.099 1.030
H -1.021 -0.932 -2.094
H -2.636 -1.689 -0.409
H -2.756 -2.274 1.946
H -2.355 -1.185 3.124
H -0.648 0.478 2.707
H -0.335 1.924 0.487
H 1.998 0.082 -3.020

Changing bonds at start, saddle and product (Å; atoms numbered as listed): O1–H13 0.97, 1.39, 3.01; C2–N4 1.38, 1.50, 2.77; C11–H13 2.42, 1.26, 1.09


O=C(O)N(Cl)c1ccc(Cl)cc1 → ClNc1ccc(Cl)cc1.O=C=O (loss of carbon dioxide)

17
reactant, positions in Å
O -0.023 -1.911 -3.286
C 0.430 -1.214 -2.239
O 1.557 -0.816 -2.172
N -0.481 -0.998 -1.205
C -0.178 -0.184 -0.075
C 0.987 -0.428 0.645
C 1.294 0.363 1.743
C 0.421 1.373 2.125
Cl 0.796 2.345 3.505
C -0.750 1.610 1.422
C -1.045 0.832 0.309
Cl -2.110 -1.460 -1.397
H -0.956 -2.129 -3.181
H 1.655 -1.217 0.338
H 2.198 0.189 2.306
H -1.419 2.396 1.736
H -1.952 1.013 -0.247

17
transition state, 1.59 eV above the reactant
O 0.808 -2.078 -2.490
C 0.588 -0.824 -2.537
O 0.976 0.156 -3.065
N -0.637 -0.855 -1.437
C -0.346 -0.189 -0.192
C 0.789 -0.630 0.487
C 1.152 -0.031 1.682
C 0.373 1.001 2.193
Cl 0.821 1.740 3.689
C -0.754 1.442 1.522
C -1.115 0.846 0.317
Cl -2.131 -0.432 -2.172
H -0.178 -2.019 -1.685
H 1.387 -1.435 0.084
H 2.030 -0.363 2.216
H -1.348 2.244 1.932
H -1.991 1.191 -0.211

17
product, -0.55 eV relative to the reactant
O 1.858 -1.341 -2.421
C 1.487 -0.276 -2.699
O 1.135 0.791 -2.981
N -1.028 -1.037 -1.348
C -0.598 -0.382 -0.165
C 0.389 -0.999 0.601
C 0.936 -0.346 1.697
C 0.481 0.922 2.031
Cl 1.143 1.733 3.409
C -0.505 1.542 1.277
C -1.043 0.892 0.174
Cl -2.694 -0.788 -1.743
H -0.924 -2.040 -1.257
H 0.742 -1.987 0.336
H 1.701 -0.820 2.293
H -0.848 2.529 1.548
H -1.808 1.373 -0.417

Bond lengths, start to saddle to product (Å; atoms in order): O1–H13 0.96, 1.27, 3.10; C2–N4 1.40, 1.65, 2.95; N4–H13 2.33, 1.28, 1.01